Calculated relative energies of isomers, eV (gas phase, electronic energies; best shapes found)

isomer,energy
C[C@@]1(CN)C(=O)C[C@H]1CCN,0.00
C[C@]1(CN)[C@H](CCN)[C@@H]1C=O,0.39 ± 0.03
C[C@@]1([C@@H](CC=O)CCN)CN1,0.59 ± 0.03

---

isomer,energy
CB(OC(C)=O)C(C)C,0.00
CB1OC(C)(O)C1(C)C,0.68 ± 0.03
C=C(O)OB(C)C(C)C,0.98 ± 0.03
CB(CC(=O)O)C(C)C,1.02 ± 0.03
C=[B-](/[O+]=C(\C)O)C(C)C,2.47 ± 0.03

---

isomer,energy
O=C(O)CCN[N+](=O)[O-],0.00
O=C(O)CC/N=[N+](\[O-])O,0.39 ± 0.03
N=[N+]([O-])OCCC(=O)O,0.68 ± 0.03
O=NNCCC1(O)OO1,2.47 ± 0.03

---

isomer,energy
CC[N+](=O)[O-],0.00
CCON=O,0.11 ± 0.02
C/C=[N+](\[O-])O,0.52 ± 0.02
C/C=[N+](/[O-])O,0.60 ± 0.02

---

isomer,energy
CC1=[NH+]CCC(O)O1,0.00
CC(=O)/[NH+]=C/CCO,0.93 ± 0.02
C/C(O)=[NH+]/C=C/CO,1.08 ± 0.02
C=C(O)/[NH+]=C/CCO,1.33 ± 0.02

---

isomer,energy
C[C@@H]1C[C@](S)(CF)C(=O)O1,0.00
C[C@@H]1C[C@@](S)(CF)C(=O)O1,0.07 ± 0.03
CC[C@@H]1S[C@]1(CF)C(=O)O,0.35 ± 0.03
CC[C@@H]1S[C@@]1(CF)C(=O)O,0.37 ± 0.03
C/C=C/C(S)(CF)C(=O)O,0.53 ± 0.03

---

isomer,energy
C=C(C=N)C(C)S,0.00
C[C@@H]1SC[C@H]1C=N,0.05 ± 0.02
C/C=C1\CSC1N,0.09 ± 0.02
CC1SC/C1=C/N,0.14 ± 0.02
C/C=C(\C=[NH2+])C[S-],1.74 ± 0.09

---

isomer,energy
COC(=O)C(C)CCO,0.00
COCCCC(=O)OC,0.37 ± 0.02
COCC/C=C(\O)OC,1.50 ± 0.02
COC[C@@H]1C[C@@]1(O)OC,1.96 ± 0.02

---

isomer,energy
N=CC(F)=C=O,0.00
O=C1NC=C1F,0.03 ± 0.02
N=C=C(F)C=O,0.10 ± 0.02
N[C]C(F)=C=O,0.96 ± 0.02
N=COC#CF,1.84 ± 0.02

---

isomer,energy
C=C[SiH2]N,0.00
N[SiH]1CC1,0.42 ± 0.01
C/C=[SiH]/N,0.83 ± 0.01
CC1N[SiH2]1,1.22 ± 0.01
[CH-]1C[NH2+][SiH2]1,2.63 ± 0.01